Computed reactions, easiest found (electronic energies, gas phase; products apart; closed-shell steps only; ±3 kJ/mol)

Start: C=C1C(Cl)=C(Cl)CSC1N

| product | barrier (kJ/mol) | reaction energy (kJ/mol) |
|---|---|---|
| CC(=C/N)/C(Cl)=C(/Cl)C=S | 236 | 45 |
| C=C(C=N)/C(Cl)=C(/Cl)CS | 236 | 68 |
| CC1=C(Cl)C(Cl)=CSC1N | 253 | -20 |
| C=C1C(Cl)=C=CSC1N.Cl | 366 | 215 |
| C=C/C(Cl)=C(/Cl)CSC=N | 436 | 63 |

Start: CCCC(Cl)/C(C)=C\O

| product | barrier (kJ/mol) | reaction energy (kJ/mol) |
|---|---|---|
| CCC/C=C(\C)C=O.Cl | 79 | 22 |
| CCC/C=C(/C)C=O.Cl | 106 | 32 |
| CC/C=C/C(C)=C\O.Cl | 192 | 59 |
| C/C(=C\Cl)CO.C=CC | 268 | 117 |
| C/C(C=O)=C/Cl.CCC | 312 | 61 |
| C[C@@]1(CO)CCC[C@@H]1Cl | 445 | -51 |
| C[C@@H]1C[C@@H](Cl)[C@@]1(C)CO | 463 | 13 |